Computed barriers and reaction energies (gas phase, electronic energies; products apart; closed-shell steps only; from a machine-learned potential, ±0.6 kcal/mol)

CC[C@H]1CC2=N[CH2:1][C@@:2]2(OC)C1>>CCC1CC(N=[CH2:1])=[C:2](OC)C1
broken C1–C2
barrier 36 kcal/mol, ΔE -19 kcal/mol

CC[C@H]1CC2=N[CH2:1][C@@:2]2([O:3]C)C1>>CCC1CC2=N[CH:1]=[C:2]2C1.C[OH:3]
broken C1–H4, C2–O3; formed O3–H4
barrier 90 kcal/mol, ΔE 59 kcal/mol


CC1(C)C(S)C[N:2]([CH3:1])[O:3]1>>CC(C)(C(S)C[N:2]=[CH2:1])[OH:3]
broken C1–H4, N2–O3; formed O3–H4
barrier 55 kcal/mol, ΔE -25 kcal/mol

CN1CC(S)[C:1](C)([CH3:2])[O:3]1>>CN(CC(S)[C:1](C)=[CH2:2])[OH:3]
broken C1–O3, C2–H4; formed O3–H4
barrier 67 kcal/mol, ΔE 13 kcal/mol


O=C(Br)[C@:1]12CO[C@H:2]([CH2:3]1)[O:4]2>>O=C(Br)[C:1](CO[CH:2]=[CH2:3])=[O:4]
broken C1–C3, C2–O4
barrier 32 kcal/mol, ΔE -7 kcal/mol

O=C(Br)[C@:1]12CO[C@H:2]([CH2:3]1)[O:4]2>>O=C(Br)[C:1](CO[CH:2]=[O:4])=[CH2:3]
broken C1–O4, C2–C3
barrier 52 kcal/mol, ΔE -31 kcal/mol


CC/C(OC)=[C:1](\[CH3:2])[F:3]>>CCC(OC)=[C:1]=[CH2:2].[FH:3]
broken C1–F3, C2–H4; formed F3–H4
barrier 71 kcal/mol, ΔE 24 kcal/mol

CO/[C:2]([CH2:1]C)=[C:3](/C)[F:4]>>CO/[C:2](=[C:3](/C)[CH2:1]C)[F:4]
broken C1–C2, C3–F4; formed C1–C3, C2–F4
barrier 102 kcal/mol, ΔE -4 kcal/mol